Calculated start, saddle point and product (gas phase, no zero-point energy; machine-learned potential, ±0.6 kcal/mol)

O=C=CC1(F)CCC1 → O=C(F)C=C1CCC1 ([1,3] shift of a group)

15
reactant, positions in Å
O -2.2 3.0 1.0
C -1.8 1.9 0.9
C -1.4 0.7 0.8
C -0.1 0.4 0.0
F 0.4 1.6 -0.5
C -0.1 -0.7 -1.1
C 1.3 -1.1 -0.7
C 1.0 -0.4 0.7
H -1.9 -0.1 1.3
H -0.3 -0.2 -2.1
H -0.9 -1.4 -0.9
H 2.1 -0.6 -1.2
H 1.5 -2.2 -0.7
H 1.8 0.2 1.1
H 0.6 -1.1 1.4

15
transition state, 40.6 kcal/mol above the reactant
O -2.0 3.0 0.3
C -1.5 2.0 0.4
C -1.3 0.7 1.0
C -0.3 0.0 0.3
F 0.1 1.8 -0.5
C -0.2 -0.7 -1.1
C 1.2 -1.1 -0.7
C 0.9 -0.7 0.8
H -1.5 0.6 2.0
H -0.4 -0.1 -2.0
H -0.9 -1.5 -1.0
H 1.9 -0.3 -1.1
H 1.5 -2.1 -1.0
H 1.6 -0.2 1.3
H 0.6 -1.6 1.3

15
product, -18.4 kcal/mol relative to the reactant
O -2.4 2.8 0.5
C -1.7 1.9 0.1
C -0.9 1.0 0.8
C -0.2 0.0 0.3
F -1.8 1.6 -1.2
C 0.1 -0.5 -1.1
C 1.4 -1.2 -0.5
C 0.8 -0.9 0.9
H -0.8 1.2 1.9
H 0.3 0.2 -1.9
H -0.6 -1.2 -1.4
H 2.3 -0.6 -0.7
H 1.6 -2.2 -0.8
H 1.5 -0.5 1.7
H 0.3 -1.8 1.3

Bond lengths, start to saddle to product (Å; atoms in order): C4-F5 1.40, 1.95, 2.74; C2-F5 2.60, 1.84, 1.36


CC[C@]1(OC)O[C@H]1NC → CCC(O)(/C=N/C)OC

22
reactant, positions in Å
C 1.5 2.2 0.6
C 0.0 1.7 0.7
C -0.2 0.4 0.1
O 0.2 0.3 -1.3
C -0.6 1.1 -2.1
O -1.4 -0.3 0.4
C -0.2 -0.9 0.8
N 0.3 -2.1 0.2
C -0.5 -3.3 0.6
H 1.8 2.2 -0.4
H 2.1 1.4 1.1
H 1.6 3.1 1.1
H -0.7 2.4 0.3
H -0.3 1.6 1.8
H -0.4 2.1 -2.0
H -1.7 0.9 -1.9
H -0.4 0.8 -3.1
H -0.0 -0.9 1.9
H 0.3 -1.9 -0.8
H -0.4 -3.4 1.6
H -0.1 -4.1 0.1
H -1.6 -3.2 0.3

22
transition state, 21.9 kcal/mol above the reactant
C 1.2 2.0 0.9
C -0.3 1.6 0.7
C -0.6 0.4 -0.1
O 0.2 0.3 -1.3
C -0.3 1.2 -2.3
O -1.9 0.1 -0.2
C -0.0 -0.9 0.7
N -0.3 -2.0 0.2
C -0.1 -3.3 0.7
H 1.7 2.1 -0.1
H 1.7 1.2 1.4
H 1.3 2.9 1.5
H -0.8 2.4 0.2
H -0.8 1.6 1.7
H 0.0 2.2 -2.0
H -1.4 1.2 -2.3
H 0.2 0.9 -3.2
H 0.5 -0.9 1.6
H -0.9 -1.9 -0.7
H 0.4 -3.2 1.6
H 0.5 -3.9 -0.0
H -1.0 -3.8 0.9

22
product, -14.4 kcal/mol relative to the reactant
C 0.9 1.9 1.0
C -0.5 1.4 0.6
C -0.4 0.2 -0.3
O 0.5 0.3 -1.4
C 0.2 1.4 -2.3
O -1.7 -0.1 -0.8
C 0.1 -1.1 0.4
N -0.6 -2.1 0.5
C -0.1 -3.3 1.1
H 1.6 2.1 0.2
H 1.4 1.1 1.7
H 0.8 2.8 1.6
H -1.0 2.2 0.0
H -1.1 1.2 1.4
H 0.4 2.3 -1.9
H -0.9 1.3 -2.6
H 0.8 1.2 -3.2
H 1.1 -1.0 0.8
H -1.9 -1.0 -0.7
H 0.9 -3.1 1.5
H -0.1 -4.1 0.4
H -0.8 -3.5 1.9

Bond lengths, start to saddle to product (Å; atoms in order): O6-C7 1.48, 2.27, 2.39; N8-H19 1.01, 1.02, 2.01; O6-H19 2.68, 2.25, 0.97